Computed reactions, easiest found (gas phase, no zero-point energy; reactants and products apart; closed-shell steps only)

C=C/C(Br)=C(/N)S
1. C/C=C(/Br)C(N)=S; Ea = 90 ± 2 kJ/mol; energy change -44 ± 2 kJ/mol  ([1,5] hydrogen shift)
2. C=C/C(Br)=C(/[NH3+])[S-]; Ea = 137 ± 2 kJ/mol; energy change 78 ± 2 kJ/mol  ([1,3] hydrogen shift)
3. C=C/C(Br)=C(/[NH-])[SH2+]; Ea = 278 ± 2 kJ/mol; energy change 262 ± 2 kJ/mol  ([1,3] hydrogen shift)
4. C=CC(Br)=C=N.S; Ea = 286 ± 2 kJ/mol; energy change 137 ± 2 kJ/mol  (loss of hydrogen sulfide)
CC(Br)SN
1. C[CH-][S+](N)Br; Ea = 130 ± 2 kJ/mol; energy change 99 ± 2 kJ/mol  ([1,2] shift of a group)
2. Br.C=CSN; Ea = 161 ± 1 kJ/mol; energy change 90 ± 2 kJ/mol  (loss of hydrogen bromide)
3. CC(=S)Br.N; Ea = 243 ± 1 kJ/mol; energy change 31 ± 2 kJ/mol  (loss of ammonia)
CSC(=O)/C=C(\C)F
1. C=S.CC(F)C=C=O; Ea = 265 ± 2 kJ/mol; energy change 173 ± 2 kJ/mol
2. C/C(F)=C\C=O.C=S; Ea = 504 ± 2 kJ/mol; energy change 161 ± 2 kJ/mol
C=C1CCPCC1=O
1. CC12CCP1CC2=O; Ea = 208 ± 9 kJ/mol; energy change 34 ± 2 kJ/mol
2. C=C1CCP2CC12O; Ea = 268 ± 2 kJ/mol; energy change 44 ± 2 kJ/mol
3. C=C1CCPC=C1O; Ea = 274 ± 2 kJ/mol; energy change 24 ± 2 kJ/mol  ([1,3] hydrogen shift)
4. C=PCCC(=C)C=O; Ea = 282 ± 2 kJ/mol; energy change 99 ± 2 kJ/mol
COC(=C=O)/N=C(/C)N
1. CO/C(C=O)=N/C(C)=N; Ea = 94 ± 3 kJ/mol; energy change -62 ± 3 kJ/mol  ([1,5] hydrogen shift)
2. CC(=N)N=C=C=O.CO; Ea = 183 ± 3 kJ/mol; energy change 160 ± 3 kJ/mol  (loss of methanol)
C[C@@](O)(CO)[C@H]1C(=S)[C@@H]1N
1. CC(O)(/C=C(/[S-])C=[NH2+])CO; Ea = 35 ± 3 kJ/mol; energy change -56 ± 3 kJ/mol  (ring opening)
2. C[C@@]1(O)CO[C@@]2(S)[C@H](N)[C@H]21; Ea = 119 ± 3 kJ/mol; energy change -64 ± 3 kJ/mol
3. C[C@@](O)(CO)[C@@H]1[C@@H]2N[C@@]12S; Ea = 241 ± 3 kJ/mol; energy change 96 ± 3 kJ/mol
4. C/C(CO)=C1/C(=S)C1N.O; Ea = 249 ± 3 kJ/mol; energy change 76 ± 3 kJ/mol  (loss of water)
C=C([SiH3])CO.N=C1OCC1Br
1. C=C([SiH3])CO[C@@]1(N)OC[C@H]1Br; Ea = 179 ± 3 kJ/mol; energy change -60 ± 3 kJ/mol  (addition)
2. O/C=C(\[SiH3])CN[C@@H]1OC[C@H]1Br; Ea = 190 ± 3 kJ/mol; energy change -61 ± 3 kJ/mol  (addition)
O=C(F)O[C@@H]1CC[C@H]1S
1. O=C(O)F.SC1=CCC1; Ea = 201 ± 3 kJ/mol; energy change 82 ± 3 kJ/mol
2. O[C@@]1(F)O[C@@H]2CC[C@H]2S1; Ea = 243 ± 3 kJ/mol; energy change 123 ± 3 kJ/mol
3. CCC(C=S)OC(=O)F; Ea = 294 ± 3 kJ/mol; energy change -10 ± 3 kJ/mol
4. O=C(F)OCCCC=S; Ea = 308 ± 3 kJ/mol; energy change -7 ± 3 kJ/mol
CC1C=NOCO1
1. C/C=C/N=O.C=O; Ea = 214 ± 2 kJ/mol; energy change 150 ± 2 kJ/mol  (retro-[4+2] cycloaddition)
2. CC(C=N)OC=O; Ea = 220 ± 9 kJ/mol; energy change -173 ± 2 kJ/mol
3. C=C/C=N\OCO; Ea = 304 ± 2 kJ/mol; energy change 22 ± 2 kJ/mol
4. CC1[C]NOCO1; Ea = 315 ± 2 kJ/mol; energy change 138 ± 2 kJ/mol  ([1,2] hydrogen shift)
5. C/C=C\NOC=O; Ea = 338 ± 3 kJ/mol; energy change -13 ± 2 kJ/mol
6. CO/C(C)=C\N=O; Ea = 416 ± 2 kJ/mol; energy change 82 ± 2 kJ/mol
C=C(Br)CNN.C=C1CSSC1
1. NNCC(Br)CCC1=CSSC1; Ea = 130 ± 4 kJ/mol; energy change -118 ± 4 kJ/mol  (addition)
2. CC(Br)(CNN)CC1=CSSC1; Ea = 153 ± 4 kJ/mol; energy change -124 ± 4 kJ/mol  (addition)
3. C=C(Br)CN(N)C1(C)CSSC1; Ea = 220 ± 4 kJ/mol; energy change -81 ± 4 kJ/mol  (addition)
4. C=C(Br)CNNCC1CSSC1; Ea = 262 ± 4 kJ/mol; energy change -66 ± 4 kJ/mol  (addition)
5. C=C(Br)CN(N)CC1CSSC1; Ea = 336 ± 4 kJ/mol; energy change -78 ± 4 kJ/mol  (addition)
C/C(S)=C1\C\C1=C\N
1. CC(=S)C1=C(CN)C1; Ea = 155 ± 2 kJ/mol; energy change 29 ± 2 kJ/mol  ([1,5] hydrogen shift)
2. C/C(S)=C1\CC1C=N; Ea = 160 ± 2 kJ/mol; energy change -34 ± 2 kJ/mol
C[C@@H]1C[C@H](C)N(S)C1
1. CC1=[N+]([S-])CC(C)C1.[H][H]; Ea = 192 ± 2 kJ/mol; energy change 96 ± 2 kJ/mol  (loss of hydrogen)